Calculated start, saddle point and product (gas phase, electronic energies; ±0.5 kcal/mol)

CNSC1C=CC1 → C=C/C=C/SNC (ring opening)

16
reactant, positions in Å
C 0.65 1.86 1.34
N -0.39 2.19 0.37
S -1.40 0.93 -0.11
C -0.31 -0.30 -0.86
C -1.09 -1.45 -1.45
C -0.53 -2.36 -0.64
C 0.34 -1.36 0.08
H 0.18 1.40 2.21
H 1.14 2.78 1.66
H 1.40 1.17 0.96
H -0.02 2.69 -0.42
H 0.38 0.21 -1.54
H -1.83 -1.49 -2.23
H -0.65 -3.43 -0.54
H 1.42 -1.49 -0.04
H 0.11 -1.21 1.14

16
transition state, 28.6 kcal/mol above the reactant
C 0.70 2.35 1.00
N -0.42 2.36 0.07
S -1.42 1.01 0.11
C -0.47 -0.30 -0.54
C -1.11 -1.41 -1.19
C -0.38 -2.50 -0.77
C 0.33 -2.05 0.38
H 0.32 2.24 2.01
H 1.23 3.29 0.92
H 1.41 1.53 0.81
H -0.15 2.59 -0.87
H 0.55 -0.05 -0.81
H -2.00 -1.35 -1.80
H -0.28 -3.46 -1.26
H 1.34 -2.38 0.61
H -0.25 -1.74 1.24

16
product, -9.4 kcal/mol relative to the reactant
C 0.25 2.86 0.72
N -0.71 2.52 -0.32
S -1.65 1.14 -0.07
C -0.52 -0.20 -0.16
C -0.86 -1.38 -0.71
C -0.02 -2.57 -0.66
C 0.83 -2.87 0.32
H -0.28 2.96 1.67
H 0.71 3.81 0.48
H 1.05 2.11 0.85
H -0.30 2.52 -1.24
H 0.45 -0.07 0.30
H -1.82 -1.45 -1.22
H -0.12 -3.26 -1.50
H 1.46 -3.75 0.27
H 0.92 -2.24 1.20

Bond lengths, start to saddle to product (Å; atoms in order): C4–C7 1.57, 2.12, 3.03


C[BH2-][SH+]CC(F)(F)F → CBSCC(F)(F)F.[H][H] (loss of hydrogen)

16
reactant, positions in Å
C -1.35 0.08 -0.43
S 0.06 -0.72 0.35
C -2.67 -0.38 0.11
F -2.76 -0.16 1.43
F -2.88 -1.68 -0.10
F -3.67 0.30 -0.47
H -1.26 1.16 -0.32
H -1.29 -0.17 -1.49
H -0.08 -0.15 1.55
C 2.90 -0.07 0.25
B 1.55 0.39 -0.47
H 3.14 -1.13 0.12
H 2.92 0.15 1.32
H 3.73 0.49 -0.19
H 1.41 0.03 -1.62
H 1.17 1.51 -0.26

16
transition state, 18.8 kcal/mol above the reactant
C -1.28 -0.55 -0.96
S 0.13 -1.16 -0.02
C -2.45 -0.16 -0.10
F -2.13 0.80 0.78
F -2.94 -1.19 0.59
F -3.45 0.32 -0.86
H -0.99 0.32 -1.55
H -1.61 -1.34 -1.63
H 0.25 0.13 0.89
C 2.77 0.02 0.51
B 1.33 0.53 0.11
H 3.23 -0.55 -0.31
H 2.77 -0.63 1.39
H 3.43 0.86 0.73
H 1.08 1.16 -0.87
H 0.77 1.11 1.09

16
product, -9.3 kcal/mol relative to the reactant
C -1.23 -0.75 -1.23
S 0.16 -1.41 -0.28
C -2.33 -0.22 -0.34
F -1.92 0.81 0.40
F -2.79 -1.15 0.49
F -3.36 0.20 -1.08
H -0.89 0.06 -1.87
H -1.65 -1.54 -1.84
H 0.06 1.70 2.11
C 2.70 -0.25 0.44
B 1.34 -0.08 -0.31
H 3.53 -0.12 -0.26
H 2.82 -1.19 0.97
H 2.80 0.56 1.17
H 1.06 0.90 -0.93
H 0.61 2.14 2.34

Changing bonds at start, saddle and product (Å; atoms numbered as listed): S2–H9 1.34, 1.58, 3.93; B11–H16 1.21, 1.27, 3.54; H9–H16 2.76, 1.13, 0.74